Reactions found by calculation (electronic energies, gas phase; reactants and products apart; closed-shell steps only; machine-learned potential)

reactant: C/[N:3]=[C:4](\F)CF.O=C(Cl)C(=[NH:1])[OH:2]
product: C[NH:3][C:4](F)(CF)[NH:1]C(C(=O)Cl)=[O:2]
bonds: broken O2-H5; formed N1-C4, H5-N3
reaction energy: -28 ± 1 kcal/mol
barrier: 8 ± 1 kcal/mol

reactant: C/[N:3]=C(\F)[CH2:4]F.N=C(O)[C:1](Cl)=[O:2]
product: C[N:3](/C(F)=[CH:4]/F)[C:1](Cl)(C(=N)O)[OH:2]
bonds: broken C4-H5; formed C1-N3, O2-H5
reaction energy: 7 ± 1 kcal/mol
barrier: 33 ± 1 kcal/mol

reactant: C=N[CH:1]1[NH:2][O:3]C=[C:4]1C(C)=O
product: C=N[C:1](=[NH:2])[CH:4](C=[O:3])C(C)=O
bonds: broken C1-H5, N2-O3; formed C4-H5
reaction energy: -34 ± 1 kcal/mol
barrier: 37 ± 2 kcal/mol

reactant: CC(=O)C1=[CH:4]ON[CH:3]1[N:2]=[CH2:1]
product: CC(=O)C1=[CH:3]NO[CH2:4]1.[CH:1]#[N:2]
bonds: broken C1-H5, N2-C3; formed C4-H5
reaction energy: 8 ± 1 kcal/mol
barrier: 53 ± 1 kcal/mol

reactant: C=[N:1][CH:2]1[NH:3][O:4]C=[C:5]1C(C)=O
product: C=[N:1][C:5](C=[O:4])(C(C)=O)[CH:2]=[NH:3]
bonds: broken N1-C2, N3-O4; formed N1-C5
reaction energy: -24 ± 1 kcal/mol
barrier: 54 ± 2 kcal/mol

reactant: CC([C:3]1=CON[CH:2]1N=[CH2:1])=[O:4]
product: CC1=[C:3]=CON/[CH:2]=N/[CH2:1][O:4]1
bonds: broken C2-C3; formed C1-O4
reaction energy: 48 ± 1 kcal/mol
barrier: 58 ± 1 kcal/mol

reactant: CC(C1=[CH:2]ONC1N=[CH2:1])=[O:3]
product: C/C(=C1\[C@H]2N=[CH:1][C@@H:2]1ON2)[OH:3]
bonds: broken C1-H4; formed C1-C2, O3-H4
reaction energy: 13 ± 1 kcal/mol
barrier: 73 ± 1 kcal/mol

reactant: CC/[CH:1]=[C:2](\O)[CH:3](F)[Cl:4]
product: CC[C@H:1]1[C@:2](O)([Cl:4])[C@H:3]1F
bonds: broken C3-Cl4; formed C1-C3, C2-Cl4
reaction energy: 15 ± 1 kcal/mol
barrier: 57 ± 1 kcal/mol

reactant: C[CH2:1]/C=C(/C(F)Cl)[OH:2]
product: C/[CH:1]=C\C(C(F)Cl)=[O:2].[H:3][H:4]
bonds: broken C1-H3, O2-H4; formed H3-H4
reaction energy: 28 ± 1 kcal/mol
barrier: 65 ± 1 kcal/mol

reactant: CC/[CH:1]=C(/C(F)Cl)[OH:2]
product: CC[CH2:1]C(C(F)Cl)=[O:2]
bonds: broken O2-H3; formed C1-H3
reaction energy: -8 ± 1 kcal/mol
barrier: 67 ± 1 kcal/mol

reactant: FC(Cl)/C(=C/[CH2:2][CH3:1])[OH:3]
product: FC(Cl)C(C=[CH2:2])=[O:3].[CH4:1]
bonds: broken C1-C2, O3-H4; formed C1-H4
reaction energy: 14 ± 1 kcal/mol
barrier: 67 ± 1 kcal/mol

reactant: C[CH2:1]/C=C(\O)[CH:2](Cl)[F:3]
product: C/[CH:1]=C\C(O)=[CH:2]\Cl.[FH:3]
bonds: broken C1-H4, C2-F3; formed F3-H4
reaction energy: 9 ± 1 kcal/mol
barrier: 76 ± 1 kcal/mol

reactant: CC(C)[O:1][CH:2]([SiH2]N)[NH2:3]
product: CC(C)[OH:1].N[SiH2][CH:2]=[NH:3]
bonds: broken O1-C2, N3-H4; formed O1-H4
reaction energy: 15 ± 1 kcal/mol
barrier: 54 ± 1 kcal/mol

reactant: CC(C)O[CH:1]([NH2:2])[SiH2:3][NH2:4]
product: CC(C)O[CH:1]=[NH:2].[SiH2-:3][NH3+:4]
bonds: broken C1-Si3, N2-H5; formed N4-H5
reaction energy: 50 ± 1 kcal/mol
barrier: 58 ± 1 kcal/mol

reactant: CC(C)[O:1][CH:2](N)[SiH2:3]N
product: CC(C)[OH:1].N/[CH:2]=[SiH:3]\N
bonds: broken O1-C2, Si3-H4; formed O1-H4
reaction energy: 36 ± 1 kcal/mol
barrier: 60 ± 1 kcal/mol

reactant: CC(C)OC([NH2:1])[SiH2:2]N
product: CC(C)OC([NH3+:1])[SiH-:2]N
bonds: broken Si2-H3; formed N1-H3
reaction energy: 46 ± 1 kcal/mol
barrier: 62 ± 1 kcal/mol

reactant: CC(C)OC([NH2:1])[SiH2:2]N
product: CC(C)O[C@H]1[NH:1][Si@H:2]1N.[H:3][H:4]
bonds: broken N1-H3, Si2-H4; formed N1-Si2, H3-H4
reaction energy: 31 ± 1 kcal/mol
barrier: 75 ± 1 kcal/mol

reactant: C[CH:1]([NH2:2])[S:3]C(Cl)=[O:4]
product: C[CH:1]=[NH:2].ClC(=[S:3])[OH:4]
bonds: broken C1-S3, N2-H5; formed O4-H5
reaction energy: 32 ± 1 kcal/mol
barrier: 24 ± 1 kcal/mol

reactant: CC(S[C:2](=O)[Cl:3])[NH2:1]
product: CC1S[C:2](=O)[NH:1]1.[ClH:3]
bonds: broken N1-H4, C2-Cl3; formed N1-C2, Cl3-H4
reaction energy: 8 ± 1 kcal/mol
barrier: 32 ± 1 kcal/mol

reactant: N[CH:2]([CH3:1])[S:3]C(Cl)=[O:4]
product: ClC(=[S:3])[OH:4].N[CH:2]=[CH2:1]
bonds: broken C1-H5, C2-S3; formed O4-H5
reaction energy: 35 ± 1 kcal/mol
barrier: 38 ± 1 kcal/mol

reactant: C[CH:1](N)[S:2][C:3](=O)[Cl:4]
product: C[CH:1](N)[C:3](=O)[S:2][Cl:4]
bonds: broken C1-S2, C3-Cl4; formed C1-C3, S2-Cl4
reaction energy: 9 ± 1 kcal/mol
barrier: 49 ± 1 kcal/mol

reactant: C=CC/C(=N/[CH3:1])C(C)=[NH:2]
product: C=CC/C(N=[CH2:1])=C(\C)[NH2:2]
bonds: broken C1-H3; formed N2-H3
reaction energy: -3 ± 1 kcal/mol
barrier: 33 ± 1 kcal/mol

reactant: C/N=C(/[CH2:2]C=[CH2:1])[C:3](C)=[NH:4]
product: C/N=C1/[CH:2]=C[CH2:1][C:3]1(C)[NH2:4]
bonds: broken C2-H5; formed C1-C3, N4-H5
reaction energy: -16 ± 1 kcal/mol
barrier: 49 ± 1 kcal/mol

reactant: C/N=C(/C[CH:2]=[CH2:1])C([CH3:3])=[NH:4]
product: C/N=C1/C[CH:2]([CH3:1])[NH:4]C1=[CH2:3]
bonds: broken C3-H5; formed C1-H5, C2-N4
reaction energy: -14 ± 1 kcal/mol
barrier: 50 ± 1 kcal/mol

reactant: C=C[CH2:1]/C(=N/C)[C:2](C)=[NH:3]
product: C=C[C@@H:1]1/C(=N/C)[C@:2]1(C)[NH2:3]
bonds: broken C1-H4; formed C1-C2, N3-H4
reaction energy: 23 ± 1 kcal/mol
barrier: 56 ± 1 kcal/mol

reactant: C=CC/C(=N/[CH3:1])[C:2](=N)[CH3:3]
product: C=CCC(N=[CH2:1])=[C:2]=N.[CH4:3]
bonds: broken C1-H4, C2-C3; formed C3-H4
reaction energy: 33 ± 1 kcal/mol
barrier: 86 ± 1 kcal/mol

reactant: FC1(Br)C/C1=N/[NH:1][Cl:2]
product: FC1(Br)CC1=[N+]=[N-:1].[ClH:2]
bonds: broken N1-Cl2, N1-H3; formed Cl2-H3
reaction energy: -12 ± 1 kcal/mol
barrier: 26 ± 1 kcal/mol

reactant: F[C:1]1(Br)/C(=N\[NH:3][Cl:4])[CH2:2]1
product: F[C:1](Br)(C(N=[NH:3])=[CH2:2])[Cl:4]
bonds: broken C1-C2, N3-Cl4; formed C1-Cl4
reaction energy: -38 ± 1 kcal/mol
barrier: 32 ± 2 kcal/mol

reactant: F[C:1]1([Br:2])C/C1=N/[NH:3]Cl
product: F[C:1]1=C(/N=[N:3]/Cl)C1.[BrH:2]
bonds: broken C1-Br2, N3-H4; formed Br2-H4
reaction energy: 32 ± 1 kcal/mol
barrier: 46 ± 1 kcal/mol

reactant: FC1(Br)C/[C:1]1=N/[NH:2]Cl
product: F[C@@]1(Br)C[C@@H:1]1/N=[N:2]/Cl
bonds: broken N2-H3; formed C1-H3
reaction energy: -18 ± 1 kcal/mol
barrier: 52 ± 1 kcal/mol

reactant: FC1(Br)/C(=N\[NH:2][Cl:3])[CH2:1]1
product: FC1(Br)C(N=[NH:2])=[CH:1]1.[ClH:3]
bonds: broken C1-H4, N2-Cl3; formed Cl3-H4
reaction energy: 5 ± 1 kcal/mol
barrier: 61 ± 1 kcal/mol

reactant: COC1(C)CNC[P:3]([O:2][CH3:1])C1
product: COC1(C)CNC[PH:3]C1.[CH2:1]=[O:2]
bonds: broken C1-H4, O2-P3; formed P3-H4
reaction energy: 27 ± 1 kcal/mol
barrier: 87 ± 1 kcal/mol

reactant: COP1CNC[C:1](OC)([CH3:2])[CH2:3]1
product: COP(CNC[C:1](OC)=[CH2:2])[CH3:3]
bonds: broken C1-C3, C2-H4; formed C3-H4
reaction energy: 15 ± 1 kcal/mol
barrier: 100 ± 2 kcal/mol